Loss of hydrogen sulfide, calculated (gas phase, electronic energies; products apart; closed-shell steps only; from a machine-learned potential, ±0.6 kcal/mol)

barrier, reaction energy in kcal/mol
CC1(C)CC(C)(S)O1 | CC1=CC(C)(C)O1.S | 54 | +26
CC(S)C/C(=C\S)N[SiH3] | C/C=C/C(=C\S)N[SiH3].S | 72 | +18
CC(S)(CN)SCS | C=C(CN)SCS.S | 61 | +22
CC/C(CS)=C(/C)NN | C=C(CC)C(=C)NN.S | 42 | +17
CCC(S)(CN)C/C=N/C | CC/C(=C/C=N/C)CN.S | 70 | +18
CC(C)[C@@H](S)[C@H](C)Br | CC(C)=CC(C)Br.S | 67 | +17
C=CC(C)(S)/C=C(\O)Br | C=C/C(C)=C/C(=O)Br.S | 26 | -4
CCC(S)(CN)C/C=N/C | CC/C(=C/N)C/C=N/C.S | 69 | +13
N/C=C(\[SiH3])CS | C=C([SiH3])C=N.S | 54 | +18
CO[C@@H]1CON[C@@H]1S | COC1C=NOC1.S | 79 | +6
CC/N=C(/NC)C(C)S | C/C=C(\N=C\C)NC.S | 68 | +24
CC(C)(S)C#CS | CC(C)=C=C=S.S | 43 | +11